Calculated reactions and barriers (electronic energies, gas phase; products apart; closed-shell steps only; from a machine-learned potential, ±3 kJ/mol)

CN/[CH:1]=[CH:2]\[C@@H](F)[Si@H](C)[NH2:3] → CN[C@H:1]1[CH2:2][C@@H](F)[Si@H](C)[NH:3]1 (rearrangement): broken N3-H4; formed C1-N3, C2-H4; barrier 217 kJ/mol, ΔE -29 kJ/mol

C[NH:1]/C=C\[C@@H:2](F)[Si@H:3](C)N → C/[N:1]=C/C=[CH:2]/F.C[SiH2:3]N (fragmentation): broken N1-H4, C2-Si3; formed Si3-H4; barrier 237 kJ/mol, ΔE 100 kJ/mol

CN/C=[CH:1]\[C@H:2]([Si@H](C)N)[F:3] → CNC=[C:1]=[CH:2][SiH](C)N.[FH:3] (loss of hydrogen fluoride): broken C1-H4, C2-F3; formed F3-H4; barrier 287 kJ/mol, ΔE 84 kJ/mol

C[NH:1]/C=C\[C@@H:2](F)[Si@H:3](C)N → C/[N:1]=C\C=[CH:2]\F.C[SiH2:3]N (fragmentation): broken N1-H4, C2-Si3; formed Si3-H4; barrier 297 kJ/mol, ΔE 114 kJ/mol

* * *

O=[C:3]([O:2]C(CO)=[O:1])[CH2:4]Cl → O=[C:3]=[CH:4]Cl.OCC([OH:1])=[O:2] (fragmentation): broken O2-C3, C4-H5; formed O1-H5; barrier 167 kJ/mol, ΔE 121 kJ/mol

O=[C:1]([CH2:2]O)[O:3]C(CCl)=[O:4] → ClCC(=[O:3])[OH:4].O=[C:1]=[CH:2]O (fragmentation): broken C1-O3, C2-H5; formed O4-H5; barrier 182 kJ/mol, ΔE 158 kJ/mol

O=C(C[OH:1])[O:2][C:3](=O)CCl → O=C(C[O:1][C:3](=O)CCl)[OH:2] (rearrangement): broken O1-H4, O2-C3; formed O1-C3, O2-H4; barrier 183 kJ/mol, ΔE -52 kJ/mol

O=C(CCl)O[C:2](C[OH:3])=[O:1] → O=C(CCl)O[C:2]1([OH:1])C[O:3]1 (rearrangement): broken O3-H4; formed O1-H4, C2-O3; barrier 259 kJ/mol, ΔE 90 kJ/mol

* * *

O=C=C(F)[C:1]1([PH2:2])CNO[BH:3]1 → O=C=C(F)[C:1](CNO[BH2:3])=[PH:2] (rearrangement): broken C1-B3, P2-H4; formed B3-H4; barrier 177 kJ/mol, ΔE 104 kJ/mol

O=[C:1]=[C:2](F)C1(P)CNO[BH:3]1 → O=[C:1]1[C@@H:2](F)[C@@]2(P)CNO[B:3]21 (rearrangement): broken B3-H4; formed C1-B3, C2-H4; barrier 254 kJ/mol, ΔE 18 kJ/mol

FC(C1([PH2:3])BONC1)=[C:2]=[O:1] → FC1=[C:2]([OH:1])[PH:3]C12BONC2 (rearrangement): broken P3-H4; formed O1-H4, C2-P3; barrier 259 kJ/mol, ΔE -55 kJ/mol

O=C=C(F)[C:1]1(P)BO[NH:2][CH2:3]1 → O=C=C(F)[CH:1](P)BO[N:2]=[CH2:3] (rearrangement): broken C1-C3, N2-H4; formed C1-H4; barrier 443 kJ/mol, ΔE 31 kJ/mol

* * *

C[C:1]12CCC1=C[C:2]2=N → C[C:1]1=C(C=[C:2]=N)CC1 (ring opening): broken C1-C2; barrier 104 kJ/mol, ΔE -94 kJ/mol

C[C:1]12CC[C:2]1=[CH:3][C:4]2=N → C[C:1](CC[C:2]#[CH:3])=[C:4]=N (rearrangement): broken C1-C2, C3-C4; barrier 244 kJ/mol, ΔE -38 kJ/mol

* * *

O[C@@H](O[C@H](F)C#[CH:1])[NH:2]O → OC1OC(F)[C-]=[CH:1][NH+:2]1O (ring closure (ring of 6)): formed C1-N2; barrier 155 kJ/mol, ΔE 131 kJ/mol

C#C[C@@H](F)O[C@H:1]([OH:2])[NH:3]O → C#CC(F)O[CH:1]=[O:2].O[NH2:3] (fragmentation): broken C1-N3, O2-H4; formed N3-H4; barrier 176 kJ/mol, ΔE 35 kJ/mol

C#C[C@@H](F)[O:1][C@@H:2](NO)[OH:3] → C#CC(F)[OH:1].ON[CH:2]=[O:3] (fragmentation): broken O1-C2, O3-H4; formed O1-H4; barrier 227 kJ/mol, ΔE 12 kJ/mol

C#C[C@@H](F)O[C@H:1]([OH:2])[NH:3]O → C#CC(F)O/[CH:1]=[N:3]/O.[OH2:2] (loss of water): broken C1-O2, N3-H4; formed O2-H4; barrier 251 kJ/mol, ΔE 44 kJ/mol

ON[C@H](O[C@H](F)[C:2]#[CH:1])[OH:3] → ON[C@@H]1O[C@H](F)[C:2](=[CH2:1])[O:3]1 (rearrangement): broken O3-H4; formed C1-H4, C2-O3; barrier 271 kJ/mol, ΔE -117 kJ/mol

C#C[C@@H](F)O[C@H:1](O)[NH:2][OH:3] → C#CC(F)O[C:1](O)=[NH:2].[OH2:3] (loss of water): broken C1-H4, N2-O3; formed O3-H4; barrier 309 kJ/mol, ΔE -139 kJ/mol

* * *

O=[CH:1][N:2]=C=[CH:3]/C=C/O → O/C=C/[CH2:3]C#[N:2].[O+]#[C-:1] (loss of carbon monoxide): broken C1-N2, C1-H4; formed C3-H4; barrier 154 kJ/mol, ΔE -96 kJ/mol

O=[CH:1][N:2]=C=C/C=[CH:3]/O → O=[CH:1][CH:3](O)/C=C\C#[N:2] ([1,5] shift of a group): broken C1-N2; formed C1-C3; barrier 177 kJ/mol, ΔE -94 kJ/mol